Calculated start, saddle point and product (gas phase, electronic energies; from a machine-learned potential, ±0.6 kcal/mol)

O=N[O-].[N-]=[N+]=Cc1ccc(Cl)cc1 → N#N.[O-][N+]([O-])=Cc1ccc(Cl)cc1 (substitution at carbon)

Start (Å)
C 1.025 -1.265 -0.228
N 1.819 -1.923 0.557
N 2.512 -2.491 1.268
C 0.253 -0.170 0.327
C 0.342 0.227 1.667
C -0.413 1.287 2.150
C -1.268 1.957 1.288
Cl -2.214 3.292 1.890
C -1.379 1.580 -0.045
C -0.623 0.521 -0.526
H 0.991 -1.579 -1.280
H 1.009 -0.293 2.344
H -0.338 1.592 3.185
H -2.056 2.111 -0.698
H -0.692 0.203 -1.561
O -0.401 -0.826 -3.429
N 0.480 -1.564 -3.937
O 1.211 -2.186 -3.121

Saddle point (Å), 34.6 kcal/mol above the start
C 1.196 -1.078 -0.544
N 1.790 -1.850 0.472
N 1.727 -2.949 0.881
C 0.444 0.080 -0.058
C 0.183 0.306 1.297
C -0.628 1.357 1.702
C -1.192 2.189 0.744
Cl -2.204 3.517 1.249
C -0.964 1.981 -0.608
C -0.145 0.931 -1.001
H 1.912 -0.921 -1.341
H 0.620 -0.348 2.038
H -0.824 1.531 2.750
H -1.425 2.629 -1.339
H 0.023 0.744 -2.052
O -0.935 -2.501 -0.742
N 0.019 -2.146 -1.466
O 0.661 -2.996 -2.130

Product (Å), -44.0 kcal/mol from the start
C 0.691 -0.989 -0.934
N 3.423 -2.853 1.911
N 3.130 -3.908 1.973
C -0.093 0.118 -0.494
C -0.777 0.223 0.739
C -1.517 1.355 1.056
C -1.601 2.412 0.163
Cl -2.535 3.832 0.573
C -0.943 2.350 -1.059
C -0.205 1.223 -1.374
H 1.170 -0.964 -1.898
H -0.708 -0.601 1.430
H -2.031 1.416 2.006
H -1.010 3.177 -1.753
H 0.306 1.180 -2.328
O 0.417 -2.325 0.896
N 0.912 -2.137 -0.257
O 1.631 -3.033 -0.796

Changing bonds at start, saddle and product (Å; atoms numbered as listed): C1-N2 1.30, 1.41, 4.36; C1-N17 3.76, 1.84, 1.35


N#CC=[N+]=[N-].[BH4-] → B.N#C[CH-]N=N (hydrogen transfer between molecules)

Start (Å)
C 1.203 -0.313 -0.496
N 1.601 -0.756 0.667
N 1.914 -1.132 1.687
C 2.122 -0.385 -1.561
N 2.865 -0.435 -2.454
H 0.185 0.089 -0.527
B -1.861 0.556 0.576
H -2.285 1.599 1.061
H -0.930 0.133 1.268
H -2.743 -0.291 0.516
H -1.451 0.791 -0.571

Saddle point (Å), 10.3 kcal/mol above the start
C 1.153 -0.133 -1.001
N 1.415 -0.529 0.230
N 1.015 -0.656 1.316
C 2.145 -0.234 -1.991
N 2.942 -0.302 -2.838
H 0.158 0.257 -1.167
B -1.697 0.313 1.104
H -1.852 1.214 1.908
H -0.514 -0.134 1.371
H -2.423 -0.646 1.288
H -1.724 0.707 -0.049

Product (Å), 4.2 kcal/mol from the start
C 1.149 -0.179 -0.835
N 1.455 -0.584 0.388
N 0.705 -0.564 1.393
C 2.106 -0.261 -1.865
N 2.859 -0.305 -2.756
H 0.157 0.219 -1.038
B -1.768 0.381 0.939
H -1.665 1.184 1.821
H -0.307 -0.136 1.128
H -2.268 -0.679 1.183
H -1.806 0.781 -0.188

Changing bonds at start, saddle and product (Å; atoms numbered as listed): B7-H9 1.23, 1.29, 1.56; N3-H9 3.14, 1.62, 1.13


O=C1OC(=S)C12CO2 → O=C=C1CO1.O=C=S (retro-[2+2] cycloaddition)

Start (Å)
O 2.332 1.102 0.372
C 1.506 0.360 -0.015
O 1.625 -0.630 -1.028
C 0.326 -1.092 -0.817
S -0.426 -2.320 -1.489
C 0.061 -0.022 0.198
C -1.117 0.805 0.440
O -0.624 -0.134 1.402
H -0.970 1.845 0.698
H -2.042 0.521 -0.041

Saddle point (Å), 33.2 kcal/mol above the start
O 2.520 0.842 0.755
C 1.407 0.652 0.635
O 1.484 -0.566 -1.684
C 0.528 -1.002 -1.101
S -0.624 -2.161 -1.146
C 0.189 0.040 0.282
C -1.110 0.732 0.340
O -0.715 -0.220 1.324
H -1.173 1.754 0.687
H -1.838 0.366 -0.373

Product (Å), 15.2 kcal/mol from the start
O 2.577 0.981 0.878
C 1.426 0.806 0.906
O 1.569 -0.878 -2.157
C 0.636 -1.499 -1.877
S -0.626 -2.345 -1.510
C 0.200 0.344 0.694
C -1.152 0.843 0.544
O -0.795 -0.070 1.598
H -1.402 1.840 0.882
H -1.763 0.413 -0.239

Changing bonds at start, saddle and product (Å; atoms numbered as listed): C2-O3 1.42, 2.62, 3.50; C4-C6 1.50, 1.76, 3.19